Calculated reactions, lowest barriers found (electronic energies, gas phase; products apart; machine-learned potential)

COC(O)CCCl

| product | reaction energy (kJ/mol) | barrier (kJ/mol) | kind |
|---|---|---|---|
| CO.O=CCCCl | 66 ± 2 | 194 ± 2 | loss of methanol |
| C=CC(O)OC.Cl | 88 ± 2 | 253 ± 2 | loss of hydrogen chloride |
| CO/C=C/CCl.O | 77 ± 2 | 281 ± 2 | loss of water |
| CO.O/C=C\CCl | 97 ± 2 | 298 ± 2 | loss of methanol |
| CCCl.COC=O | 3 ± 2 | 355 ± 2 |  |
| C.O=C(O)CCCl | -71 ± 2 | 408 ± 2 | loss of methane |

CC#CC(O)(CO)OC

| product | reaction energy (kJ/mol) | barrier (kJ/mol) | kind |
|---|---|---|---|
| C=O.CC=C=C(O)CO | 71 ± 2 | 213 ± 2 | loss of formaldehyde |
| CC#CC(=O)CO.CO | 35 ± 2 | 217 ± 2 | loss of methanol |
| C#CC.COC(=O)CO | -12 ± 2 | 268 ± 2 |  |
| C=C=C=C(O)CO.CO | 124 ± 2 | 292 ± 2 | loss of methanol |
| COC1(O)C=C(C)OC1 | -115 ± 2 | 327 ± 2 |  |
| C/C=C1/OCC1(O)OC | -17 ± 2 | 333 ± 2 |  |

C=CCC(C)(O)OC

| product | reaction energy (kJ/mol) | barrier (kJ/mol) | kind |
|---|---|---|---|
| C=CC.COC(C)=O | -7 ± 1 | 186 ± 1 | loss of propene |
| C=CCC(C)=O.CO | 55 ± 1 | 190 ± 1 | loss of methanol |
| CO[C@]1(C)C[C@@H](C)O1 | 23 ± 1 | 287 ± 1 |  |
| C=C(O)OC.C=CC | 102 ± 1 | 293 ± 1 | loss of propene |
| C=CCC(=C)OC.O | 82 ± 1 | 321 ± 1 | loss of water |
| COC1(C)CCCO1 | -35 ± 1 | 322 ± 1 |  |
| C.C=CCC(=O)OC | -10 ± 1 | 342 ± 1 | loss of methane |

COC(C)(O)c1cccs1

| product | reaction energy (kJ/mol) | barrier (kJ/mol) | kind |
|---|---|---|---|
| CC(=O)c1cccs1.CO | 31 ± 3 | 184 ± 3 | loss of methanol |
| C/C(O)=C1/CC=CS1.C=O | 141 ± 3 | 245 ± 3 | loss of formaldehyde |
| C/C(O)=C1\CC=CS1.C=O | 140 ± 3 | 248 ± 3 | loss of formaldehyde |
| C=C(OC)c1cccs1.O | 67 ± 3 | 268 ± 3 | loss of water |
| COC(C)=O.c1ccsc1 | -8 ± 3 | 294 ± 3 |  |
| CO[C@]1(C)O[C@]12CC=CS2 | 129 ± 3 | 304 ± 3 |  |
| C.COC(=O)c1cccs1 | -27 ± 3 | 330 ± 3 | loss of methane |
| CO[C@]1(C)O[C@]12C=CCS2 | 128 ± 3 | 365 ± 3 |  |